Lowest calculated barriers found (gas phase, no zero-point energy; products apart; from a machine-learned potential, ±0.5 kcal/mol)

reactant: COP(C)C(C)F
product: C=CP(C)OC.F
barrier: 55.0 kcal/mol
reaction energy: 12.5 kcal/mol

reactant: COP(C)C(C)F
product: C=PC(C)F.CO
barrier: 63.0 kcal/mol
reaction energy: 39.2 kcal/mol

reactant: COP(C)C(C)F
product: C/P=C(\C)F.CO
barrier: 71.2 kcal/mol
reaction energy: 35.4 kcal/mol

reactant: CC1=C[C@H](Cl)P[C@H]1O
product: CC1=CC(Cl)P=C1.O
barrier: 51.3 kcal/mol
reaction energy: 4.1 kcal/mol

reactant: CC1=C[C@H](Cl)P[C@H]1O
product: C/C=C/C(Cl)PC=O
barrier: 90.7 kcal/mol
reaction energy: 13.4 kcal/mol